Computed reactions, easiest found (electronic energies, gas phase; products apart)

Start: C=C=C=C(CC(C)O)SN
1. C=C=CC(=C)SN.CC=O; activation energy 169 ± 3 kJ/mol; energy change 35 ± 3 kJ/mol  (loss of acetaldehyde)
2. C=C=C=C(/C=C/C)SN.O; activation energy 294 ± 3 kJ/mol; energy change 46 ± 3 kJ/mol  (loss of water)

* * *

Start: C=CC(OC(C)=O)S(C)(=O)=O
1. CC(=O)OC/C=C/S(C)(=O)=O; activation energy 198 ± 3 kJ/mol; energy change -3 ± 3 kJ/mol  ([3,3] sigmatropic shift)
2. C=CC(OC(C)=O)S(=C)(=O)O; activation energy 268 ± 3 kJ/mol; energy change 195 ± 3 kJ/mol  ([1,3] hydrogen shift)
3. C=CC1=S(C)(=O)OC(C)(O)O1; activation energy 269 ± 3 kJ/mol; energy change 235 ± 3 kJ/mol
4. C=CC(OC(C)=O)=S(C)(=O)O; activation energy 274 ± 3 kJ/mol; energy change 177 ± 3 kJ/mol  ([1,3] hydrogen shift)
5. C=CC(OC(=C)O)S(C)(=O)=O; activation energy 281 ± 3 kJ/mol; energy change 99 ± 3 kJ/mol
6. CC1(O)CC=C(S(C)(=O)=O)O1; activation energy 299 ± 3 kJ/mol; energy change 18 ± 3 kJ/mol
7. C=C1OCCC(S(C)(=O)=O)O1; activation energy 312 ± 3 kJ/mol; energy change 72 ± 3 kJ/mol
8. C=S1(=O)OCCC1OC(C)=O; activation energy 339 ± 9 kJ/mol; energy change 161 ± 3 kJ/mol

* * *

Start: C=CC(C=C)OC(=O)CC(C)=O
1. C=C/C=C/COC(=O)CC(C)=O; activation energy 164 ± 2 kJ/mol; energy change -20 ± 2 kJ/mol  ([3,3] sigmatropic shift)
2. C=CC(C=C)OC(=O)/C=C(\C)O; activation energy 248 ± 2 kJ/mol; energy change 21 ± 2 kJ/mol  ([1,3] hydrogen shift)
3. C=C[C@H]1O/C(=C\C(C)=O)O[C@H]1C; activation energy 249 ± 3 kJ/mol; energy change 14 ± 2 kJ/mol
4. C=CC(C=C)OC(=O)CC(=C)O; activation energy 296 ± 2 kJ/mol; energy change 38 ± 2 kJ/mol  ([1,3] hydrogen shift)
5. C#C.C/C=C\OC(=O)CC(C)=O; activation energy 305 ± 2 kJ/mol; energy change 152 ± 2 kJ/mol  (loss of acetylene)
6. C=C=O.C=CC(C=C)OC(C)=O; activation energy 377 ± 2 kJ/mol; energy change 106 ± 2 kJ/mol  (loss of ketene)
7. C.C=CC(C=C)OC(=O)C=C=O; activation energy 377 ± 2 kJ/mol; energy change 85 ± 2 kJ/mol  (loss of methane)

* * *

Start: C=C/C=C/CN
1. NCC1C=CC1; activation energy 193 ± 2 kJ/mol; energy change 50 ± 2 kJ/mol  (ring closure (ring of 4))
2. C/C=C\C=C\N; activation energy 291 ± 2 kJ/mol; energy change -27 ± 2 kJ/mol  ([1,5] hydrogen shift)
3. C=C/C=[C-]/C[NH3+]; activation energy 295 ± 2 kJ/mol; energy change 291 ± 2 kJ/mol  ([1,3] hydrogen shift)
4. C/C=C\C1CN1; activation energy 301 ± 2 kJ/mol; energy change 52 ± 2 kJ/mol
5. C1=CCNCC1; activation energy 314 ± 9 kJ/mol; energy change -45 ± 2 kJ/mol
6. C=CCC1CN1; activation energy 322 ± 2 kJ/mol; energy change 59 ± 2 kJ/mol
7. C/C=C/C=C/N; activation energy 361 ± 2 kJ/mol; energy change -30 ± 2 kJ/mol  ([1,5] hydrogen shift)
8. C/C=C/C1CN1; activation energy 372 ± 2 kJ/mol; energy change 49 ± 2 kJ/mol